Calculated relative energies of isomers, kJ/mol (electronic energies, gas phase; best shapes found; machine-learned potential, ±3 kJ/mol)

CC[C@@H]1NC(=O)[C@@H](C)O1  0
C[C@H]1O[C@@H](N)CCC1=O  37
C[C@H]1O[C@@H](N)C[C@@H]1C=O  62
C[C@H]1O[C@@H](N)CC=C1O  73
CCC(=O)C(C)OC=N  77
CC(O)C(=O)CCC=N  81
C=C[C@H](N)O[C@H](C)C=O  157

---

CC(=O)OCC(CF)C(=O)[O-]  0
CC(=O)OC/C(CF)=C(\[O-])O  60
CC(=O)OC/C(CF)=C(/[O-])O  61